Calculated reactions, lowest barriers found (gas phase, electronic energies; relative to separate molecules; products apart, ions in contact; closed-shell steps only)

Start: C[C@@](S)(Br)[C@@]1(C)CCN1

| product | barrier (kcal/mol) | reaction energy (kcal/mol) |
|---|---|---|
| Br.CC(=S)C1(C)CCN1 | 43.4 ± 0.7 | +16.5 ± 0.7 |
| CC(S)Br.CC1=NCC1 | 100.5 ± 0.7 | +19.9 ± 0.6 |


Start: C=CC[Si](O)(CC)C(C)C

| product | barrier (kcal/mol) | reaction energy (kcal/mol) |
|---|---|---|
| C=CC[Si](=O)C(C)C.CC | 67.0 ± 0.7 | +41.5 ± 0.7 |
| C=CC.CC[Si](=O)C(C)C | 67.4 ± 0.7 | +41.7 ± 0.7 |
| C=CC[Si](=O)CC.CCC | 71.2 ± 0.7 | +39.9 ± 0.7 |
| CC[Si](O)(C(C)C)C1CC1 | 75.8 ± 2.1 | +6.9 ± 0.7 |
| CC[Si@]1(O)CCCC[C@@H]1C | 104.1 ± 0.8 | -16.7 ± 0.7 |


Start: C=C(O)[C@]12CO[C@H]1C2

| product | barrier (kcal/mol) | reaction energy (kcal/mol) |
|---|---|---|
| C=C(O)C(=C)CC=O | 30.6 ± 2.0 | -34.6 ± 0.3 |
| C=C(O)C1C[C]OC1 | 56.9 ± 0.3 | +6.3 ± 0.3 |
| C=C(O)C1=CC1.C=O | 67.8 ± 2.0 | +27.8 ± 0.3 |


Start: O=NC=C=CF.O=c1nn[nH][nH]1

| product | barrier (kcal/mol) | reaction energy (kcal/mol) |
|---|---|---|
| O=C1N=NN=[NH+]1.[O-]/N=C\C=C\F | 24.1 ± 2.2 | -14.9 ± 2.2 |
| O=NC#CC(F)N1NNNC1=O | 46.8 ± 2.2 | -0.7 ± 0.8 |
| O=NC#C[C@H](F)[C@@]1(O)N=NNN1 | 47.5 ± 0.8 | +3.8 ± 0.8 |


Start: CC/C(C)=C\C(=O)Cl

| product | barrier (kcal/mol) | reaction energy (kcal/mol) |
|---|---|---|
| C/C=C(C)\C=C(/O)Cl | 40.8 ± 0.6 | +18.2 ± 0.6 |
| C/C=C(/C)C=C=O.Cl | 44.0 ± 0.6 | +26.9 ± 0.6 |
| CCC(C)=C=C=O.Cl | 45.1 ± 0.6 | +40.9 ± 0.6 |
| C=C(C=C=O)CC.Cl | 50.2 ± 0.6 | +28.8 ± 0.6 |
| C=C(/C=C(\O)Cl)CC | 67.5 ± 0.6 | +20.3 ± 0.6 |
| CCC(C)=C=C(O)Cl | 79.7 ± 0.6 | +37.3 ± 0.6 |
| CC1=CC(O)(Cl)CC1 | 84.3 ± 0.6 | -0.2 ± 0.6 |


Start: CCC/C(C)=C(/C)CC

| product | barrier (kcal/mol) | reaction energy (kcal/mol) |
|---|---|---|
| C=C(C)/C(C)=C\C.CC | 79.7 ± 2.0 | +20.0 ± 0.4 |
| CC[C@]1(C)CCC[C@@H]1C | 105.3 ± 0.4 | -13.9 ± 0.4 |